Lowest calculated barriers found (electronic energies, gas phase; products apart; closed-shell steps only; machine-learned potential)

reactant: CCC(NN)C(C)=S
product: CCC(N[NH-])C(C)=[SH+]
barrier: 41.3 ± 2.1 kcal/mol
reaction energy: 40.4 ± 0.6 kcal/mol

reactant: CCC(NN)C(C)=S
product: CC(N)=S.CCC=N
barrier: 45.0 ± 0.6 kcal/mol
reaction energy: -17.9 ± 0.6 kcal/mol

reactant: CCC(NN)C(C)=S
product: CC/C(NN)=C(\C)S
barrier: 52.2 ± 0.6 kcal/mol
reaction energy: 0.9 ± 0.6 kcal/mol

reactant: CCC(NN)C(C)=S
product: C/C(S)=C/NN.C=C
barrier: 52.2 ± 0.6 kcal/mol
reaction energy: 28.1 ± 0.6 kcal/mol

reactant: CCC(NN)C(C)=S
product: C=C(S)C(CC)NN
barrier: 61.8 ± 0.6 kcal/mol
reaction energy: 6.4 ± 0.6 kcal/mol

reactant: CCC(NN)C(C)=S
product: C.CCC(C#[S+])[N-]N
barrier: 91.4 ± 0.6 kcal/mol
reaction energy: 69.5 ± 2.1 kcal/mol

reactant: C=C1CNCN1C
product: C=NCC(=C)NC
barrier: 64.4 ± 2.1 kcal/mol
reaction energy: 9.2 ± 0.5 kcal/mol

reactant: C=C1CNCN1C
product: C=NC/C(C)=N/C
barrier: 64.7 ± 0.5 kcal/mol
reaction energy: 8.3 ± 0.5 kcal/mol

reactant: C=C1CNCN1C
product: CN1CN2CC12C
barrier: 96.7 ± 0.5 kcal/mol
reaction energy: 35.2 ± 0.5 kcal/mol

reactant: C=C1CNCN1C
product: C=CN(C)CN=C
barrier: 111.8 ± 0.5 kcal/mol
reaction energy: 15.6 ± 0.5 kcal/mol

reactant: C=C[C@H]1ON[C@H](O)SC1=O
product: C=CC(ONC=O)C(O)=S
barrier: 26.7 ± 0.7 kcal/mol
reaction energy: -0.2 ± 0.7 kcal/mol

reactant: C=C[C@H]1ON[C@H](O)SC1=O
product: C=CC(ONC=O)C(=O)S
barrier: 29.7 ± 0.7 kcal/mol
reaction energy: -1.2 ± 0.7 kcal/mol

reactant: C=C[C@H]1ON[C@H](O)SC1=O
product: C/C=C/C(=O)SC(O)N=O
barrier: 56.0 ± 0.7 kcal/mol
reaction energy: 6.2 ± 0.7 kcal/mol

reactant: C=C[C@H]1ON[C@H](O)SC1=O
product: C=CC(C=O)ONC(O)=S
barrier: 70.2 ± 0.7 kcal/mol
reaction energy: 4.6 ± 0.7 kcal/mol